Easiest reactions found, calculated (electronic energies, gas phase; relative to separate molecules; products apart, ions in contact; closed-shell steps only; machine-learned potential)

**CC(=O)N[C@@H]1C[C@H]1C#N**
- CC(=N)O.N#CC1=CC1: barrier 282 ± 3 kJ/mol; energy change 233 ± 3 kJ/mol
- CC(=O)CC(C#N)C=N: barrier 317 ± 9 kJ/mol; energy change 0 ± 3 kJ/mol
- C.N#C[C@@H]1C[C@H]1N=C=O: barrier 356 ± 3 kJ/mol; energy change 68 ± 3 kJ/mol

**C=C(O)C1(P(Cl)CC)CC1**
- CCP(Cl)C1=C(O)CCC1: barrier 236 ± 9 kJ/mol; energy change -105 ± 3 kJ/mol
- CCP(Cl)C1(C(C)=O)CC1: barrier 239 ± 3 kJ/mol; energy change -46 ± 3 kJ/mol
- C=C/C(=C(\C)O)P(Cl)CC: barrier 351 ± 3 kJ/mol; energy change -33 ± 3 kJ/mol

**FCC1CC1**
- C=CCCF: barrier 288 ± 2 kJ/mol; energy change -22 ± 1 kJ/mol
- C/C=C\CF: barrier 293 ± 2 kJ/mol; energy change -22 ± 1 kJ/mol
- C=C(C)CF: barrier 297 ± 9 kJ/mol; energy change -31 ± 2 kJ/mol
- C=C1CC1.F: barrier 306 ± 2 kJ/mol; energy change 98 ± 1 kJ/mol
- CC/C=C/F: barrier 312 ± 8 kJ/mol; energy change -26 ± 1 kJ/mol

**CC1=CCC(=N)C1(N)Br**
- CC1=CCC(=N)C1=[NH2+].[Br-]: barrier 59 ± 3 kJ/mol; energy change 22 ± 3 kJ/mol
- C[C@@]12CCC(=N)[C@]1(Br)N2: barrier 365 ± 3 kJ/mol; energy change 67 ± 3 kJ/mol
- C/C(=C/CC#N)C(N)Br: barrier 402 ± 3 kJ/mol; energy change 25 ± 3 kJ/mol
- C/C=C(/C)C(N)(Br)C#N: barrier 409 ± 3 kJ/mol; energy change 55 ± 3 kJ/mol

**NC(CO)Oc1ccccc1**
- N=CCO.O=C1C=CC=CC1: barrier 187 ± 3 kJ/mol; energy change 144 ± 3 kJ/mol
- N=CCO.Oc1ccccc1: barrier 205 ± 4 kJ/mol; energy change 65 ± 3 kJ/mol
- N/C=C/O.Oc1ccccc1: barrier 238 ± 3 kJ/mol; energy change 87 ± 3 kJ/mol
- N/C=C/O.O=C1C=CC=CC1: barrier 247 ± 3 kJ/mol; energy change 166 ± 3 kJ/mol
- N.O/C=C/Oc1ccccc1: barrier 332 ± 3 kJ/mol; energy change 98 ± 3 kJ/mol
- C=O.NCOc1ccccc1: barrier 446 ± 3 kJ/mol; energy change 97 ± 3 kJ/mol

**C=C1CC=CC1=S**
- C1=CC2=C(C1)CS2: barrier 182 ± 2 kJ/mol; energy change 89 ± 2 kJ/mol
- C=C1CC=C=C1S: barrier 311 ± 2 kJ/mol; energy change 279 ± 9 kJ/mol
- C=C1C=CC=C1S: barrier 328 ± 2 kJ/mol; energy change 20 ± 2 kJ/mol

**C/C=C1/CCCNC1**
- C=C(CC)CCC=N: barrier 242 ± 2 kJ/mol; energy change 34 ± 2 kJ/mol
- CCC12CCCN1C2: barrier 346 ± 2 kJ/mol; energy change 37 ± 2 kJ/mol

**CCC1C/C1=C/C=C\N**
- CC[C@@H]1C[C@H]1/C=C\C=N: barrier 103 ± 3 kJ/mol; energy change -37 ± 3 kJ/mol

**CC(C)[C@@H]1C[C@H]1C(C)(C)C**
- CC(C)C/C=C/C(C)(C)C: barrier 312 ± 9 kJ/mol; energy change -24 ± 2 kJ/mol
- CC(C)/C=C/CC(C)(C)C: barrier 400 ± 9 kJ/mol; energy change -25 ± 2 kJ/mol

**C[Si](C)(C)C1CC1**
- C=CC[Si](C)(C)C: barrier 251 ± 9 kJ/mol; energy change -27 ± 2 kJ/mol
- C/C=C/[Si](C)(C)C: barrier 282 ± 9 kJ/mol; energy change -33 ± 2 kJ/mol
- C1CC1.C=[Si](C)C: barrier 376 ± 2 kJ/mol; energy change 227 ± 2 kJ/mol
- C.C=[Si](C)C1CC1: barrier 394 ± 2 kJ/mol; energy change 215 ± 2 kJ/mol
- C.C[Si](C)=C1CC1: barrier 420 ± 2 kJ/mol; energy change 237 ± 2 kJ/mol
- C[Si]1(C)CCCC1: barrier 448 ± 2 kJ/mol; energy change -74 ± 2 kJ/mol

**C=CSC(N)O.N=CCC1CO1**
- N[C@@H](O)SCCN/C=C/[C@@H]1CO1: barrier 167 ± 4 kJ/mol; energy change -80 ± 4 kJ/mol

**CC(C)/C=N/C=N\CCl**
- CC(C)C/N=C\N=C/Cl: barrier 127 ± 3 kJ/mol; energy change 0 ± 3 kJ/mol